Computed activation energies (gas phase, no zero-point energy; relative to separate molecules; closed-shell steps only)

N#C/C=C\C1CCC1.c1ccoc1
1. C1=C[C@H](C2CCC2)[C@H]2OC=C[C@H]2N=1; barrier 40.3 ± 0.9 kcal/mol
2. N=C=CC(c1ccco1)C1CCC1; barrier 60.0 ± 0.9 kcal/mol

---

C/C(F)=N\C/C=C/[SiH3]
1. C=C(F)N1CC1C[SiH3]; barrier 49.7 ± 0.6 kcal/mol
2. C#C[SiH3].C=NC(C)F; barrier 67.1 ± 0.6 kcal/mol
3. C[C@H](F)N1C[C@H]1C=[SiH2]; barrier 73.9 ± 0.6 kcal/mol
4. FC1=NCC(C[SiH3])C1; barrier 84.1 ± 0.6 kcal/mol

---

C=CC/C=C/C#N.O
1. CC(O)C/C=C/C#N; barrier 56.2 ± 0.6 kcal/mol
2. N#C/C=C/CCCO; barrier 59.4 ± 0.6 kcal/mol
3. C=CCCC(O)C#N; barrier 65.1 ± 0.6 kcal/mol

---

C=[N+]=[N-].CC(C)/C=C/C#N
1. CC(C)[C@H]1CN=N[C@@H]1C#N; barrier 14.9 ± 0.7 kcal/mol
2. CC(C)[C@H]1N=NC[C@@H]1C#N; barrier 16.2 ± 0.7 kcal/mol
3. C=NN1[C@H](C#N)[C@H]1C(C)C; barrier 26.1 ± 0.7 kcal/mol

---

CP(C)C.N#C/C=C\F
1. CP(C)CC(F)CC#N; barrier 80.4 ± 0.6 kcal/mol
2. CP(C)CC(F)C=C=N; barrier 84.5 ± 0.7 kcal/mol

---

C#CC/C=C/C#N.C=COC
1. COC(C)C=C=C/C=C/C#N; barrier 31.8 ± 0.8 kcal/mol
2. C#C/C=C\C(C#N)CCOC; barrier 41.4 ± 0.8 kcal/mol
3. C#C/C=C/C(C#N)CCOC; barrier 41.9 ± 0.8 kcal/mol
4. C#CC[C@H]1C=C=NC[C@H]1OC; barrier 46.9 ± 0.8 kcal/mol
5. C#CCC(C=C=N)COC=C; barrier 81.8 ± 2.1 kcal/mol